Calculated reactions, lowest barriers found (gas phase, no zero-point energy; products apart; from a machine-learned potential)

Reactant: N/N=C/CSC(=O)Br
Product: N/N=C/CC(=O)SBr
Barrier: 188 ± 3 kJ/mol
Reaction energy: 13 ± 2 kJ/mol

Reactant: N/N=C/CSC(=O)Br
Product: C=CN=N.O=C(S)Br
Barrier: 222 ± 9 kJ/mol
Reaction energy: 122 ± 2 kJ/mol

Reactant: N/N=C/CSC(=O)Br
Product: NN1C=CSC1(O)Br
Barrier: 225 ± 2 kJ/mol
Reaction energy: 39 ± 2 kJ/mol

Reactant: N/N=C/CSC(=O)Br
Product: N/N=C/COC(=S)Br
Barrier: 234 ± 2 kJ/mol
Reaction energy: 83 ± 2 kJ/mol

Reactant: N/N=C/CSC(=O)Br
Product: N.N#CCSC(=O)Br
Barrier: 252 ± 2 kJ/mol
Reaction energy: -61 ± 2 kJ/mol

Reactant: N/N=C/CSC(=O)Br
Product: NN/C=C\SC(=O)Br
Barrier: 263 ± 2 kJ/mol
Reaction energy: 36 ± 2 kJ/mol